Calculated reactions, lowest barriers found (gas phase, electronic energies; products apart; ±0.6 kcal/mol)

Reactant: CC/C(=C/S)C(N)(O)O
Product: CC/C(=C/[S-])C([NH3+])(O)O
Reaction energy: 7.8 kcal/mol
Barrier: 8.6 kcal/mol

Reactant: CC/C(=C/S)C(N)(O)O
Product: CC/C(C=S)=C(\N)O.O
Reaction energy: -6.2 kcal/mol
Barrier: 20.9 kcal/mol

Reactant: CC/C(=C/S)C(N)(O)O
Product: CC/C(=C/S)C(N)=O.O
Reaction energy: -8.9 kcal/mol
Barrier: 33.7 kcal/mol

Reactant: CC/C(=C/S)C(N)(O)O
Product: CC/C(=C/S)C(=O)O.N
Reaction energy: -8.3 kcal/mol
Barrier: 34.5 kcal/mol

Reactant: CC/C(=C/S)C(N)(O)O
Product: CCC(C=S)C(N)(O)O
Reaction energy: -2.4 kcal/mol
Barrier: 55.8 kcal/mol